Calculated relative energies of isomers, kJ/mol (electronic energies, gas phase; best shapes found)

CC1(C)BCC(=N)O1 < CB1C(=N)OC1(C)C < CBC(C)(C)OC#N < C=C(C)OC(=N)BC < CC1=[O+]C(=N)[B-]1(C)C
0, 45 ± 2, 68 ± 2, 75 ± 2, 86 ± 2

C=C([O-])C(O)CCl < CC(=O)C([O-])CCl < CC(=O)C(O)[CH-]Cl
0, 13 ± 2, 111 ± 2

C[N+]1(C)[BH2-]OC(Cl)C1 < C[N+](C)([BH2-]Cl)CC=O < C[N+]1(C)[BH2-]C(O)(Cl)C1 < [BH3-][N+](C)(C)CC(=O)Cl < [BH3-][N+](C)(C)C(=O)CCl
0, 11 ± 2, 120 ± 2, 123 ± 2, 133 ± 2

CC1(C)C=CC(=O)C1 < C=CC(C)(C)C=C=O < CC1(C)[C@@H]2C(=O)C[C@@H]21 < C=C[C@@]1(C)C[C@H]1C=O < CC1(C)[C@@H]2C[C@H]1C2=O < C#COCC=C(C)C
0, 120 ± 1, 128 ± 1, 132 ± 1, 196 ± 1, 279 ± 1

C=C([O-])CC(O)C(C)=O < C=C([O-])C(O)CC(C)=O < CC(=O)C(O)/C=C(\C)[O-] < CC(=O)CC([O-])C(C)=O
0, 11 ± 2, 31 ± 2, 33 ± 2

CCCC1=C(C)CC1=N < C=C(C)C(=C=N)CCC < C=C(C)C1(CCC)C=N1
0, 21 ± 3, 103 ± 3

CN1CC=COC1 < CN1CC(C=O)C1 < CN1CC(=CO)C1
0, 42 ± 2, 89 ± 2

C[C@@H]1CC[C@H](N)C[C@@H]1CCl < C[C@@H]1CC[C@@H](Cl)[C@H]1CCN < C[C@@H]1CC[C@@H](CN)[C@@H]1CCl < C[C@@H]1CCNCC[C@@H]1CCl < C=C[C@@H](C)[C@@H](CCl)CCN
0, 18 ± 3, 27 ± 3, 59 ± 3, 107 ± 3

C=N/C(=C\N)C(=O)CBr < C=N/C(C=N)=C(/O)CBr < C/N=C(\C=N)C(=O)CBr < C/N=C(C=N)/C(O)=C\Br < C=NC1(C(=O)CBr)CN1
0, 25 ± 3, 38 ± 3, 72 ± 3, 84 ± 3

CC(=O)C([O-])P(C)C < C=C([O-])C(O)P(C)C ≈ C/C([O-])=C(\O)P(C)C < [CH2-]P(C)C(O)C(C)=O
0, 17 ± 2, 17 ± 2, 59 ± 2